Calculated reactions, lowest barriers found (electronic energies, gas phase; closed-shell steps only; ±0.6 kcal/mol)

CCC1(C)SC1(C)C
1. C/C=C(\C)C(C)(C)S; barrier 57 kcal/mol, reaction energy +6 kcal/mol
2. C=C(CC)C(C)(C)S; barrier 57 kcal/mol, reaction energy +7 kcal/mol
3. C=C(C)C(C)(S)CC; barrier 58 kcal/mol, reaction energy +7 kcal/mol
4. CCC(=S)C(C)(C)C; barrier 59 kcal/mol, reaction energy +3 kcal/mol
5. C/C=C(/C)C(C)(C)S; barrier 63 kcal/mol, reaction energy +10 kcal/mol
6. CC/C(C)=C(\C)SC; barrier 75 kcal/mol, reaction energy +7 kcal/mol
7. CCC1CSC1(C)C; barrier 83 kcal/mol, reaction energy +2 kcal/mol